Calculated relative energies of isomers, kcal/mol (gas phase, no zero-point energy; best shapes found; machine-learned potential, ±0.8 kcal/mol)

CC1=CC(/N=N\C=O)=[N+](C)[BH2-]1  0
B/C(C)=C1/N(C)C12N=NCO2  42
B\C(C)=C/C(/N=N\C=O)=N\C  43
BC(C)=C=C1N=NCON1C  76